Calculated reactions, lowest barriers found (gas phase, no zero-point energy; reactants and products apart; closed-shell steps only)

**C=CC1(C)CCCN1CC**

| product | barrier (kcal/mol) | reaction energy (kcal/mol) | kind |
|---|---|---|---|
| C/C=N\CCC/C(C)=C/C | 48.7 ± 0.7 | +5.3 ± 0.7 |  |

**CC[C@](C)(N)C(=S)[C@@H](C)Br**

| product | barrier (kcal/mol) | reaction energy (kcal/mol) | kind |
|---|---|---|---|
| CCC(C)(N)/C(S)=C(\C)Br | 66.8 ± 0.7 | +6.5 ± 0.7 | [1,3] hydrogen shift |
| CC[C@@]1(N)C[C@@]1(S)[C@@H](C)Br | 67.0 ± 0.7 | +8.5 ± 0.7 |  |
| C/C=C(\C)C(=S)C(C)Br.N | 71.5 ± 0.7 | +13.4 ± 0.7 | loss of ammonia |
| CCBr.CCC(C)=N.[C-]#[S+] | 99.2 ± 2.1 | +55.8 ± 0.7 |  |

**CP[C@H](O)[C@H](C)C1=CC1**

| product | barrier (kcal/mol) | reaction energy (kcal/mol) | kind |
|---|---|---|---|
| CC=C1CC1.CPC=O | 38.0 ± 0.6 | +0.9 ± 0.6 |  |
| C/P=C/C(C)C1=CC1.O | 56.4 ± 0.6 | +11.1 ± 0.6 | loss of water |
| CP[C@@H]1OC2(CC2)[C@H]1C | 63.5 ± 0.6 | -16.6 ± 0.6 |  |
| CC(C=[PH](C)O)C1=CC1 | 65.0 ± 0.7 | +3.1 ± 0.6 | [1,2] shift of a group |
| CP/C=C(\C)C1=CC1.O | 70.0 ± 0.6 | +5.5 ± 0.6 | loss of water |
| CCC1=CC1.CPC=O | 90.6 ± 0.6 | +14.7 ± 0.6 |  |

**C#CCC(=C)C(C)OC#C**

| product | barrier (kcal/mol) | reaction energy (kcal/mol) | kind |
|---|---|---|---|
| C#CC/C(=C/C)CC=C=O | 20.6 ± 0.4 | -37.8 ± 0.4 | [3,3] sigmatropic shift |
| C#CCC(=C)C=C.C=C=O | 30.0 ± 0.4 | -17.8 ± 0.4 | loss of ketene |
| C#CCC1=CC(=C)OC1C | 70.7 ± 0.5 | -49.7 ± 0.4 |  |
| C#COC(C)C#C.C=C=C | 72.3 ± 0.4 | +40.1 ± 0.4 |  |
| C#COC1CC(=C)CC1=C | 84.4 ± 2.0 | -27.1 ± 0.4 |  |

**CC(C)(N)OP**

| product | barrier (kcal/mol) | reaction energy (kcal/mol) | kind |
|---|---|---|---|
| CC(C)=O.NP | 37.8 ± 0.4 | +12.8 ± 0.4 | loss of acetone |
| CC(C)=N.OP | 40.2 ± 0.4 | +15.2 ± 0.4 |  |
| C=C(C)N.OP | 42.9 ± 0.4 | +19.0 ± 0.4 |  |
| C=C(C)OP.N | 79.3 ± 0.4 | +21.7 ± 0.4 | loss of ammonia |
| C.CC(=N)OP | 99.2 ± 0.5 | +10.3 ± 0.4 | loss of methane |

**CC(=O)CO.P[C@]12CC[C@H]1O2**

| product | barrier (kcal/mol) | reaction energy (kcal/mol) | kind |
|---|---|---|---|
| C[C@](O)(CO)P[C@]12CC[C@H]1O2 | 45.2 ± 0.8 | -10.8 ± 0.8 | addition |

**O=C1S[C@H]2C[C@@]2(Cl)S1**

| product | barrier (kcal/mol) | reaction energy (kcal/mol) | kind |
|---|---|---|---|
| S=CCC(=S)Cl.[C-]#[O+] | 36.6 ± 0.6 | +19.5 ± 0.6 | loss of carbon monoxide |
| C=C1SC(=O)SC1Cl | 45.3 ± 2.1 | -8.8 ± 0.6 |  |
| O=C1SC2C[C-]2[S+]1Cl | 72.3 ± 2.1 | +53.4 ± 0.6 | [1,2] shift of a group |
| O=C(S)SC1(Cl)C=C1 | 86.6 ± 0.6 | +41.0 ± 0.6 |  |

**C=C(S)/N=C(/C)C(=C)C**

| product | barrier (kcal/mol) | reaction energy (kcal/mol) | kind |
|---|---|---|---|
| CC1=C(C)N=C(S)CC1 | 26.1 ± 0.6 | -27.1 ± 0.6 | ring closure (ring of 6) |
| CC1=NC(=S)CCC1C | 44.2 ± 0.6 | -27.4 ± 0.6 |  |

**CSCC(C)CBr**

| product | barrier (kcal/mol) | reaction energy (kcal/mol) | kind |
|---|---|---|---|
| Br.C=C(C)CSC | 59.1 ± 0.5 | +18.3 ± 0.5 | loss of hydrogen bromide |
| CCC(Br)CSC | 65.7 ± 0.6 | -0.1 ± 0.5 |  |
| C.C/C(=C\S)CBr | 84.8 ± 2.1 | +16.7 ± 0.5 | loss of methane |

**C=C1C(Cl)=C(C(C)=N)C1SN**

| product | barrier (kcal/mol) | reaction energy (kcal/mol) | kind |
|---|---|---|---|
| C=C=C(Cl)/C(=C/SN)C(C)=N | 40.0 ± 0.8 | +12.7 ± 0.8 | ring opening |
| C=C=C(Cl)/C(=C\SN)C(C)=N | 43.9 ± 0.8 | +12.9 ± 0.8 | ring opening |
| CC(=N)C1=C(SN)C(C)=C1Cl | 84.6 ± 0.8 | +24.5 ± 0.8 | [1,5] hydrogen shift |

**C[C@@]12CCC[C@@](C)(N1)O2**

| product | barrier (kcal/mol) | reaction energy (kcal/mol) | kind |
|---|---|---|---|
| CC(=N)CCCC(C)=O | 34.4 ± 0.6 | -9.5 ± 0.6 |  |

**CN(C)C(=O)Cl**

| product | barrier (kcal/mol) | reaction energy (kcal/mol) | kind |
|---|---|---|---|
| [CH2-]/[N+](C)=C(\O)Cl | 64.4 ± 0.4 | +62.2 ± 0.4 | [1,4] hydrogen shift |
| CN1CC1=O.Cl | 72.6 ± 0.5 | +47.8 ± 0.4 | loss of hydrogen chloride |
| C/N=C(\Cl)OC | 76.4 ± 0.4 | +20.4 ± 0.4 | [1,3] shift of a group |
| C=NC.O=CCl | 98.7 ± 0.4 | +35.6 ± 0.4 |  |